Calculated barriers (gas phase, electronic energies; ±2 kJ/mol)

{"reactant": "C=C1NN=C1CC", "reactions_kj_mol": [{"product": "C=C=C(CC)N=N", "barrier": 158, "type": "ring opening"}, {"product": "C=C1N=[NH+][C-]1CC", "barrier": 279, "type": "[1,2] hydrogen shift"}]}